Isomers by computed energy, kcal/mol (electronic energies, gas phase; best shapes found; ±0.6 kcal/mol)

CC1(C)C(F)=CC[NH+]1[O-] ≈ C/C=C(/F)C(C)(C)N=O < C=CC1(F)N(O)C1(C)C
0.0, 0.0, 6.2